Calculated relative energies of isomers, kJ/mol (gas phase, no zero-point energy; best shapes found; ±1.5 kJ/mol)

| isomer | energy |
|---|---|
| NC(=S)SCl | 0 |
| NC(Cl)=S=S | 35 |
| NC1(Cl)SS1 | 75 |
| S=C(Cl)[NH2+][S-] | 203 |